Computed reactions, easiest found (electronic energies, gas phase; reactants and products apart; closed-shell steps only; from a machine-learned potential)

From C=NSCC=S.CNC1=NC1
- C=NSCC1SCN=C1NC: ΔE -67.0 ± 0.8 kcal/mol, Ea = 33.5 ± 0.8 kcal/mol
- C/N=C1/CN1CNSCC=S: ΔE -12.4 ± 0.8 kcal/mol, Ea = 36.6 ± 0.8 kcal/mol

From C/C=C(C)/C(C)=C/N
- CC1=C(C)[C@H](N)[C@H]1C: ΔE 7.8 ± 0.6 kcal/mol, Ea = 35.7 ± 0.6 kcal/mol

From CCC/N=N\C
- CCCC.N#N: ΔE -63.1 ± 0.4 kcal/mol, Ea = 49.5 ± 2.0 kcal/mol
- C=C.C=NNC: ΔE 20.2 ± 0.4 kcal/mol, Ea = 59.1 ± 0.5 kcal/mol
- C=N/N=C\CC.[H][H]: ΔE 21.3 ± 0.4 kcal/mol, Ea = 69.4 ± 0.4 kcal/mol

From CC(O)(P)OP.O=NC=C=CF
- CC(O)(OP)P/[N+]([O-])=C\C=C\F: ΔE -59.9 ± 0.8 kcal/mol, Ea = 21.4 ± 2.2 kcal/mol
- [O-]/[NH+]=C/C(=C/F)CC(O)(P)OP: ΔE -50.6 ± 0.8 kcal/mol, Ea = 47.5 ± 0.9 kcal/mol

From COC(Br)N(OC)C1(C)CC1
- COCC/C(C)=N\C(Br)OC: ΔE -40.7 ± 0.8 kcal/mol, Ea = 55.9 ± 2.1 kcal/mol
- C=C[C@H](C)N(OC)[C@H](Br)OC: ΔE -3.4 ± 0.8 kcal/mol, Ea = 70.9 ± 0.8 kcal/mol
- COC(Br)N(CO)C1(C)CC1: ΔE -43.9 ± 0.8 kcal/mol, Ea = 85.4 ± 2.1 kcal/mol
- CCC/C(C)=N\OC.O=CBr: ΔE -22.6 ± 0.8 kcal/mol, Ea = 95.3 ± 0.8 kcal/mol
- COC(Br)N(C)C1(OC)CC1: ΔE -32.0 ± 0.8 kcal/mol, Ea = 102.3 ± 0.8 kcal/mol
- COC.COC(Br)N=C1CC1: ΔE 4.6 ± 0.8 kcal/mol, Ea = 103.4 ± 0.8 kcal/mol

From C=NC1(O)CC1.O=C1CON1
- C=NC1(O)CC1.OC1=NOC1: ΔE 8.0 ± 0.8 kcal/mol, Ea = 37.4 ± 0.8 kcal/mol

From SC1=CPCS1
- [S-]C1=CPC[SH+]1: ΔE 34.9 ± 0.5 kcal/mol, Ea = 45.0 ± 0.4 kcal/mol
- S=C1CPCS1: ΔE -7.5 ± 0.4 kcal/mol, Ea = 49.8 ± 0.4 kcal/mol
- C/P=C\C(=S)S: ΔE 12.7 ± 0.4 kcal/mol, Ea = 63.6 ± 0.4 kcal/mol
- S=C(S)C1CP1: ΔE 10.8 ± 0.4 kcal/mol, Ea = 67.1 ± 2.0 kcal/mol

From B/C(N)=C(/C)OC(O)O
- BC(N)C(C)=O.O=CO: ΔE -2.8 ± 0.6 kcal/mol, Ea = 19.6 ± 0.6 kcal/mol
- B/C(N)=C(/C)O.O=CO: ΔE -6.2 ± 0.6 kcal/mol, Ea = 32.3 ± 0.6 kcal/mol
- B/C(N)=C(/C)OC=O.O: ΔE -0.1 ± 0.6 kcal/mol, Ea = 42.8 ± 0.6 kcal/mol
- BC(=N)C(C)OC(O)O: ΔE 4.9 ± 0.6 kcal/mol, Ea = 70.2 ± 0.6 kcal/mol

From CN1CN=CC12COC2
- C=NC1COC/C1=N\C: ΔE -6.6 ± 0.7 kcal/mol, Ea = 47.1 ± 0.7 kcal/mol
- COCc1cncn1C: ΔE -32.8 ± 0.6 kcal/mol, Ea = 49.9 ± 0.6 kcal/mol
- C=C1C=NCN1C.C=O: ΔE -0.2 ± 0.6 kcal/mol, Ea = 66.1 ± 0.6 kcal/mol
- C[NH+]1CN=CC12[CH-]OC2: ΔE 66.9 ± 0.6 kcal/mol, Ea = 69.2 ± 0.7 kcal/mol
- COCC1=C=NCN1C: ΔE 43.0 ± 0.7 kcal/mol, Ea = 69.7 ± 2.1 kcal/mol

From C=C=C=CNC.CNC#CC=S
- C/N=C/C#CCC(=C=CS)NC: ΔE -32.2 ± 0.8 kcal/mol, Ea = 11.4 ± 1.0 kcal/mol

From COB(C)C(C)(OC)[SiH2]C
- COB(C)[C@H](C)[Si@H](C)OC: ΔE -47.5 ± 0.7 kcal/mol, Ea = 50.5 ± 0.7 kcal/mol
- CO[SiH2]C(C)(C)B(C)OC: ΔE -33.8 ± 0.7 kcal/mol, Ea = 54.4 ± 0.7 kcal/mol

From CC(C)C(=O)F.CN1CBCC1
- CC(C)C=O.CN1CCB(F)C1: ΔE -32.9 ± 0.8 kcal/mol, Ea = 14.1 ± 0.8 kcal/mol
- CC(C)C=O.FCN1CBCC1: ΔE 13.5 ± 0.8 kcal/mol, Ea = 53.4 ± 0.9 kcal/mol
- CC(C)[C@](O)(F)[C@H]1BCN(C)C1: ΔE -5.7 ± 0.8 kcal/mol, Ea = 74.0 ± 0.9 kcal/mol